Calculated reactions (electronic energies, gas phase; relative to separate molecules; closed-shell steps only)

product, barrier (kJ/mol)

Start: FB(F)F.[SiH3]CCl
FBF.F[SiH2]CCl	104 ± 2
FB(F)Cl.FC[SiH3]	244 ± 2
F.FB(F)[SiH2]CCl	273 ± 2


Start: FB(F)F.FC(F)(F)c1ccc(CCl)cc1
FB(F)Cl.FCc1ccc(C(F)(F)F)cc1	171 ± 5


Start: ClCC1CC1.FB(F)F
FB(F)Cl.FCC1CC1	169 ± 3
FCCC(CCl)B(F)F	213 ± 3
FB(F)CCC(F)CCl	214 ± 3


Start: FB(F)F.FCCCl
FB(F)Cl.FCCF	248 ± 3
F.FCC(Cl)B(F)F	274 ± 2
F.FB(F)C(F)CCl	285 ± 2


Start: C1=CCC=C1.[SiH3]CCl
ClC[SiH2]C1C=CCC1	120 ± 3  (addition)
[SiH3][C@@H](Cl)[C@@H]1C=CCC1	197 ± 2  (addition)
[SiH3][C@@H](Cl)[C@H]1C=CCC1	199 ± 9  (addition)


Start: C1=CCC=C1.ClCC1CC1
Cl[C@@H](C1CC1)[C@@H]1C=CCC1	216 ± 3  (addition)
ClCC1(C2C=CCC2)CC1	232 ± 3  (addition)
ClC[C@@H]1C[C@H]1[C@@H]1C=CCC1	236 ± 3  (addition)
ClC[C@@H]1C[C@H]1[C@H]1C=CCC1	238 ± 3  (addition)
ClC[C@@H]1C[C@@H]1[C@H]1C=CCC1	249 ± 3  (addition)
ClC[C@@H]1C[C@@H]1[C@@H]1C=CCC1	253 ± 3  (addition)
ClC[C@@H]1CC[C@@H]2C=C[C@H]1C2	270 ± 3
ClCC1(C2CC=CC2)CC1	370 ± 3  (addition)


Start: C1=CCC=C1.FC(F)(F)OCCl
Cl.FC(F)(F)OCC1C=CC=C1	203 ± 4
FC(F)(F)OC[C@@H]1CC=C[C@@H]1Cl	215 ± 4
FC(F)(F)O[C@@H](Cl)[C@H]1C=CCC1	217 ± 4  (addition)
FC(F)(F)OC(Cl)C1CC=CC1	349 ± 4  (addition)


Start: C1=CCC=C1.O=CCCl
ClC[C@@H]1O[C@H]2C=C[C@@H]1C2	84 ± 3  ([4+2] cycloaddition)
Cl/C=C/OC1C=CCC1	148 ± 3  (addition)
O=C[C@@H](Cl)[C@@H]1C=CCC1	159 ± 3  (addition)
Cl/C=C/OC1CC=CC1	165 ± 3  (addition)
O=C[C@@H](Cl)[C@H]1C=CCC1	171 ± 3  (addition)
ClCCOC1C=CC=C1	190 ± 3  (addition)
O=C(CCl)C1CC=CC1	212 ± 3  (addition)